Computed reactant, transition state and product (electronic energies, gas phase; machine-learned potential, ±0.5 kcal/mol)

O=C(O)/C=C(/C1CC1)C1CO1 → CC(=O)/C(=C\C(=O)O)C1CC1

Reactant (Å):
C 1.6 0.3 -2.0
C 2.3 -0.4 -0.9
C 1.2 0.6 -0.6
C -0.1 0.1 -0.0
C -1.1 -0.2 -0.8
C 0.1 -0.1 1.4
C -0.4 1.0 2.3
O -1.1 -0.3 2.3
C -2.5 -0.8 -0.6
O -3.2 -1.1 -1.6
O -3.0 -1.0 0.6
H 2.1 1.1 -2.6
H 1.0 -0.3 -2.6
H 2.1 -1.4 -0.7
H 3.3 -0.1 -0.7
H 1.5 1.5 -0.2
H -1.0 0.0 -1.9
H 0.9 -0.6 1.7
H 0.1 1.1 3.3
H -1.0 1.8 1.9
H -2.3 -0.7 1.3

Transition state (Å), 56 kcal/mol above it:
C -1.0 -0.9 2.0
C 0.4 -0.7 2.5
C -0.2 0.3 1.5
C 0.1 0.4 0.1
C 1.1 -0.4 -0.4
C -0.7 1.4 -0.7
C -1.9 0.8 -1.3
O -1.0 2.5 -0.1
C 1.4 -0.4 -1.9
O 0.9 0.2 -2.7
O 2.5 -1.2 -2.1
H -1.8 -0.7 2.7
H -1.2 -1.7 1.3
H 1.2 -1.3 2.2
H 0.5 -0.3 3.5
H -0.5 1.3 1.9
H 1.7 -1.1 0.2
H -0.1 1.6 -1.6
H -1.8 0.4 -2.3
H -2.8 1.1 -1.0
H 2.7 -1.1 -3.1

Product (Å), at -31 kcal/mol:
C -1.1 -1.2 1.8
C 0.2 -1.1 2.3
C -0.3 0.0 1.6
C 0.2 0.4 0.2
C 1.3 -0.1 -0.3
C -0.7 1.4 -0.5
C -1.8 0.8 -1.4
O -0.7 2.5 -0.2
C 1.7 0.3 -1.7
O 1.1 1.0 -2.4
O 2.9 -0.2 -2.0
H -2.0 -1.1 2.4
H -1.3 -1.8 0.9
H 1.0 -1.7 1.9
H 0.3 -1.0 3.4
H -0.6 0.9 2.2
H 2.0 -0.7 0.2
H -1.3 0.2 -2.2
H -2.4 0.1 -0.8
H -2.4 1.6 -1.9
H 3.1 0.1 -2.9

Bond lengths, start to saddle to product (Å; atoms in order): C6–H18 1.08, 1.12, 2.13; C7–O8 1.43, 2.32, 2.39; C7–H18 2.19, 1.97, 1.09


CO[C@@]1(CC=O)OC[C@H](C)O1 → CC1CO/C(=C/C=O)O1.CO (loss of methanol)

Reactant (Å):
C -0.7 -1.9 1.4
O -1.0 -1.4 0.1
C 0.0 -0.6 -0.5
C 1.3 -1.3 -0.7
C 2.2 -1.3 0.5
O 2.8 -2.3 0.9
O -0.5 -0.1 -1.7
C -1.4 0.9 -1.3
C -0.9 1.4 0.0
C -0.4 2.8 -0.1
O 0.2 0.6 0.3
H -0.4 -1.1 2.1
H -1.6 -2.4 1.7
H 0.1 -2.7 1.3
H 1.9 -0.7 -1.4
H 1.2 -2.3 -1.1
H 2.3 -0.4 1.1
H -1.4 1.6 -2.1
H -2.4 0.5 -1.2
H -1.7 1.4 0.8
H 0.4 2.9 -0.9
H -1.2 3.5 -0.3
H 0.1 3.1 0.9

Transition state (Å), 56 kcal/mol above it:
C -1.1 -1.8 1.3
O -1.0 -1.7 -0.1
C 0.3 -0.3 -0.7
C 1.3 -1.4 -0.8
C 2.3 -1.6 0.2
O 3.3 -2.2 0.1
O -0.3 0.1 -1.7
C -1.3 1.0 -1.2
C -0.7 1.5 0.1
C -0.1 2.9 0.1
O 0.3 0.5 0.4
H -1.5 -0.8 1.8
H -1.8 -2.6 1.6
H -0.1 -2.0 1.8
H 1.5 -1.7 -1.8
H 0.2 -2.1 -0.4
H 2.2 -1.0 1.2
H -1.4 1.8 -2.0
H -2.2 0.5 -1.1
H -1.4 1.4 0.9
H 0.7 2.9 -0.8
H -0.8 3.6 -0.1
H 0.5 3.1 1.0

Product (Å), at +10 kcal/mol:
C -1.4 -2.0 1.5
O -1.7 -1.7 0.1
C 0.7 -0.2 -0.7
C 1.6 -1.1 -0.8
C 2.4 -1.5 0.3
O 3.2 -2.4 0.3
O -0.1 0.2 -1.8
C -1.1 1.1 -1.3
C -0.5 1.6 0.0
C 0.1 2.9 -0.1
O 0.4 0.6 0.4
H -2.0 -1.5 2.1
H -1.5 -3.1 1.7
H -0.3 -1.7 1.7
H 1.7 -1.7 -1.7
H -1.1 -2.2 -0.5
H 2.3 -0.9 1.2
H -1.3 1.8 -2.0
H -2.0 0.5 -1.1
H -1.3 1.6 0.8
H 0.9 2.9 -0.9
H -0.6 3.7 -0.3
H 0.7 3.2 0.8

Changing bonds at start, saddle and product (Å; atoms numbered as listed): O2–C3 1.40, 1.99, 2.98; C4–H16 1.09, 1.32, 2.89; O2–H16 2.60, 1.34, 0.96